Computed reactions, easiest found (gas phase, no zero-point energy; reactants and products apart; closed-shell steps only; from a machine-learned potential)

CS[C@H]1C=C(C)[C@](C)(Cl)OC1
* CS[C@]1(C)C=CCO[C@@]1(C)Cl, ΔE 4.9 ± 0.8 kcal/mol, activation energy 52.5 ± 0.8 kcal/mol
* C=O.CS/C=C\C(C)=C(/C)Cl, ΔE 36.3 ± 0.8 kcal/mol, activation energy 71.6 ± 0.8 kcal/mol
* C=C(/C=C(/C)C(C)(O)Cl)SC, ΔE 12.2 ± 0.8 kcal/mol, activation energy 77.9 ± 0.8 kcal/mol
* C=C(Cl)/C(C)=C\C(CO)SC, ΔE 21.9 ± 0.8 kcal/mol, activation energy 78.1 ± 0.8 kcal/mol
C/C(P)=C(\F)[C@H]1C[C@@H]1C
* CC(=P)/C(F)=C/C(C)C, ΔE -10.9 ± 0.6 kcal/mol, activation energy 51.1 ± 0.6 kcal/mol
* CCC/C=C(/F)C(C)=P, ΔE -6.2 ± 0.6 kcal/mol, activation energy 52.9 ± 2.1 kcal/mol
* CC(=P)/C(F)=C\C(C)C, ΔE -7.0 ± 0.6 kcal/mol, activation energy 58.5 ± 2.1 kcal/mol
CCOCSC
* C=S.CCOC, ΔE 26.9 ± 0.4 kcal/mol, activation energy 65.3 ± 0.5 kcal/mol
* C=C.CSCO, ΔE 16.6 ± 0.4 kcal/mol, activation energy 72.2 ± 0.4 kcal/mol
* CC=O.CSC, ΔE 2.8 ± 0.4 kcal/mol, activation energy 75.4 ± 0.4 kcal/mol
* C=O.CCSC, ΔE 10.7 ± 0.4 kcal/mol, activation energy 96.2 ± 0.5 kcal/mol
C=C=C(C)CC=C=C=S
* CC1=C2CS[C]C2=CC1, ΔE -24.2 ± 0.6 kcal/mol, activation energy 15.7 ± 0.6 kcal/mol
CC(N)/N=C1/CO1
* C=O.[C-]#[N+]C(C)N, ΔE 4.7 ± 0.5 kcal/mol, activation energy 24.7 ± 0.5 kcal/mol
* CC=N.N=C1CO1, ΔE 16.7 ± 0.5 kcal/mol, activation energy 59.2 ± 0.6 kcal/mol
C=C(O)NCC.CC1(C)NC1S
* CCN[C@](C)(O)S[C@@H]1NC1(C)C, ΔE -19.0 ± 0.8 kcal/mol, activation energy 21.1 ± 0.8 kcal/mol
C=CCCCCF
* C=CC.C=CCF, ΔE 24.7 ± 0.5 kcal/mol, activation energy 59.1 ± 0.5 kcal/mol
* C=CCCC=C.F, ΔE 13.2 ± 0.5 kcal/mol, activation energy 63.1 ± 0.5 kcal/mol
* C[C@H]1CCC[C@@H]1F, ΔE -19.7 ± 0.5 kcal/mol, activation energy 70.1 ± 2.1 kcal/mol
* FCC1CCCC1, ΔE -16.2 ± 0.5 kcal/mol, activation energy 81.3 ± 0.5 kcal/mol
* C/C=C/CCCF, ΔE -2.5 ± 0.5 kcal/mol, activation energy 82.6 ± 0.5 kcal/mol
* C=CCC=C.CF, ΔE 26.9 ± 0.5 kcal/mol, activation energy 94.6 ± 0.5 kcal/mol
C/N=C(/C)C(=N)C=S
* C=N/C(C)=C(\N)C=S, ΔE -5.5 ± 0.6 kcal/mol, activation energy 39.8 ± 0.6 kcal/mol
* C=NC1(C)SCC1=N, ΔE -4.2 ± 0.6 kcal/mol, activation energy 44.7 ± 2.1 kcal/mol
* C/N=C(/C)C(N)=C=S, ΔE 6.8 ± 0.6 kcal/mol, activation energy 62.6 ± 2.1 kcal/mol
* C=C(NC)C(=N)C=S, ΔE -2.4 ± 0.6 kcal/mol, activation energy 64.7 ± 0.6 kcal/mol
* C/N=C(C)\C=N\C=S, ΔE 0.3 ± 0.6 kcal/mol, activation energy 95.6 ± 2.1 kcal/mol
N=C1CB1CO.SC1=COCC1
* C=C(N)B(CO)C1OCC=C1S, ΔE -54.8 ± 0.8 kcal/mol, activation energy 20.2 ± 0.8 kcal/mol
C=CCC(C)(C)C(C=N)CC
* CCC1=CNCCCC1(C)C, ΔE -10.4 ± 0.8 kcal/mol, activation energy 53.4 ± 0.8 kcal/mol
* CCC1C(=N)CCCC1(C)C, ΔE -27.1 ± 0.8 kcal/mol, activation energy 109.6 ± 0.8 kcal/mol
C=C=C1C=C([S-])C1=[NH2+]
* C=C=C=CC([S-])=C=[NH2+], ΔE 21.6 ± 0.6 kcal/mol, activation energy 34.9 ± 0.6 kcal/mol
* C#CC1=C(N)C(=S)C1, ΔE -15.7 ± 0.6 kcal/mol, activation energy 61.4 ± 0.6 kcal/mol
* C#CC1=CC(=S)C1N, ΔE -5.8 ± 0.6 kcal/mol, activation energy 66.5 ± 0.6 kcal/mol
C/C(=C/O)NN.CCn1ocnoo1
* CCN1OON[C@H]([C@H](O)/C(C)=N\N)O1, ΔE -21.4 ± 1.0 kcal/mol, activation energy 36.2 ± 1.0 kcal/mol